Isomers by computed energy, eV (gas phase, electronic energies; best shapes found; machine-learned potential)

| isomer | energy |
|---|---|
| O=C(CCF)/N=C\c1ccco1 | 0.00 |
| O=C=N/C=C1/OC=CC1CCF | 0.26 ± 0.04 |
| FCCC1=NC=C2OC=CC2O1 | 0.82 ± 0.04 |

| isomer | energy |
|---|---|
| CS(=O)(=O)/C=N/C(=O)CB(O)O | 0.00 |
| O=C(CB(O)O)NC1CS1(=O)=O | 0.22 ± 0.04 |
| CS(=O)(=O)/C=[NH+]/C(=O)C=[B-](O)O | 0.95 ± 0.04 |
| C=S(=O)(O)/C=N/C(=O)CB(O)O | 2.02 ± 0.04 |

| isomer | energy |
|---|---|
| [SiH3]C1=CC2C=CC=C2C=C1 | 0.00 |
| C#CCc1ccc([SiH3])cc1 | 0.16 ± 0.03 |
| [SiH3]C1=C[C@H]2[C@]34C[C@]23[C@@H]2[C@H]1[C@@H]24 | 2.84 ± 0.03 |

| isomer | energy |
|---|---|
| [SiH3]C1=CC(=S)SC1 | 0.00 |
| SC1=C[SiH2]C=CS1 | 0.20 ± 0.02 |
| S=C1SC[C@H]2[SiH2][C@@H]12 | 0.62 ± 0.02 |
| S[C@]12SC[C@@H]3[C@H]1[Si@H]32 | 1.36 ± 0.02 |
| SC1=C2[SiH2]C2CS1 | 1.66 ± 0.02 |
| S=C[C@H]1[SiH2][C@H]1C=S | 1.73 ± 0.02 |

| isomer | energy |
|---|---|
| N[C@]12C=C[C@H](CCC1)C2=O | 0.00 |
| N[C@]12C[C@@H]3C[C@H](C1)[C@@H]3C2=O | 0.32 ± 0.03 |
| C[C@H]1C[C@@]2(N)C=C[C@@H]1C2=O | 0.36 ± 0.03 |
| N[C@]12CC=C[C@H](C=C1O)C2 | 0.36 ± 0.03 |
| C=CCC1(N)CC=CC1=O | 0.50 ± 0.03 |
| C=CC[C@]12CC=C[C@@]1(O)N2 | 1.58 ± 0.03 |

| isomer | energy |
|---|---|
| C=C(C)C(=O)C(C)C | 0.00 |
| CC1CC(C)(C)C1=O | 0.10 ± 0.01 |
| C=C(C)C(O)=C(C)C | 0.53 ± 0.01 |
| CC1=C(O)C(C)(C)C1 | 0.69 ± 0.02 |